Calculated reactions (gas phase, electronic energies; relative to separate molecules; closed-shell steps only; machine-learned potential)

NC1CC=C1C(N)(N)O
1. C=C/C(=C/N)C(N)(N)O; Ea = 24.2 ± 0.6 kcal/mol
2. N.N=C(O)C1=CCC1N; Ea = 55.2 ± 0.6 kcal/mol
3. NC(N)=O.NC1C=CC1; Ea = 68.3 ± 0.6 kcal/mol
4. N=CC/C=C/C(N)(N)O; Ea = 69.8 ± 2.1 kcal/mol
5. C/C=C(\C=N)C(N)(N)O; Ea = 87.2 ± 0.6 kcal/mol


C#CC(S)(CN)C(C)C
1. C=C=C(S)C(C)C.C=N; Ea = 48.7 ± 0.6 kcal/mol
2. CC(C)C(=C=CS)CN; Ea = 60.8 ± 0.7 kcal/mol
3. C=C1SC1(CN)C(C)C; Ea = 60.9 ± 0.7 kcal/mol
4. C=C=C(S)CN.C=CC; Ea = 64.8 ± 0.6 kcal/mol
5. C#CC(=S)CN.CCC; Ea = 77.9 ± 0.7 kcal/mol
6. C#C.CC(C)C(=S)CN; Ea = 81.8 ± 0.7 kcal/mol


CC1CPC(=O)C1
1. CC1CP=C(O)C1; Ea = 57.6 ± 0.5 kcal/mol
2. C[C@H]1C[C@@H]2OP2C1; Ea = 68.9 ± 2.1 kcal/mol
3. C[C@H]1C[C@H]2OP2C1; Ea = 69.7 ± 2.1 kcal/mol
4. C=CCPC(=C)O; Ea = 70.3 ± 0.5 kcal/mol
5. CC1C=C(O)PC1; Ea = 73.0 ± 0.5 kcal/mol
6. C=C(C)CC(=O)P; Ea = 73.2 ± 0.5 kcal/mol
7. CC(C)CP=C=O; Ea = 74.9 ± 0.5 kcal/mol
8. C=PC(=O)CCC; Ea = 88.4 ± 0.5 kcal/mol


CN(N)/C=C/C#CCN
1. C#C/C=C/N(C)N.C=N; Ea = 83.2 ± 0.8 kcal/mol


F/C(S)=C1/CN1.O=C1CP1Br
1. O[C@]1([C@@]2(C(F)=S)CN2)CP1Br; Ea = 7.3 ± 0.8 kcal/mol
2. F[C@H](S)[C@]1(OC2=CP2Br)CN1; Ea = 38.4 ± 0.8 kcal/mol
3. O[C@]1([C@@](F)(S)C2=CN2)CP1Br; Ea = 41.3 ± 0.8 kcal/mol


C=CC/C(=C\C=S)CN
1. C=CS/C=C\C(=C)CN; Ea = 39.2 ± 0.6 kcal/mol
2. CC1C/C(=C\C=S)CN1; Ea = 59.1 ± 0.7 kcal/mol


C=CC1=CC1N.CC1OCS1
1. C=CC1([S+]2CO[C-]2C)CC1N; Ea = 34.5 ± 0.8 kcal/mol


COC1=CCC(O)=C1Cl
1. COC1=C(Cl)C(O)C=C1; Ea = 38.9 ± 0.6 kcal/mol
2. COC1=C(Cl)C(O)=CC1; Ea = 41.2 ± 0.6 kcal/mol
3. COC1=CCC(=O)C1Cl; Ea = 69.9 ± 0.6 kcal/mol
4. COC1=C(Cl)C(=O)CC1; Ea = 89.0 ± 0.7 kcal/mol